Calculated reaction energies (electronic energies, gas phase; products apart; machine-learned potential, ±0.6 kcal/mol)

reactant: CC(S)C#COC#N
product: CC(S)=C=C=O.[C-]#[NH+]
reaction energy: -10 kcal/mol

reactant: CC(S)C#COC#N
product: CC1S/C1=C/OC#N
reaction energy: -28 kcal/mol